Calculated reaction energies (gas phase, electronic energies; relative to separate molecules; products apart, ions in contact; closed-shell steps only; from a machine-learned potential)

Reactions of CO[C@@H]1CC[C@@H](C)N1
- CC1CCC=N1.CO: reaction energy 53 ± 2 kJ/mol
- C=CCCC(N)OC: reaction energy 57 ± 2 kJ/mol
- CO[C@@H]1[CH-]C[C@@H](C)[NH2+]1: reaction energy 277 ± 2 kJ/mol
- COC1CCC(C)=N1.[H][H]: reaction energy 99 ± 2 kJ/mol
- C/C=N/C(CC)OC: reaction energy 43 ± 2 kJ/mol
- CCC(C)/N=C/OC: reaction energy 10 ± 2 kJ/mol


Reactions of CN1SC1(C)C.NC1=NOSS1
- CNC(C)(C)SNC1=NOSS1: reaction energy -91 ± 4 kJ/mol


Reactions of C=C1CSCC(C)(O)O1
- CC(=O)CSCC(C)=O: reaction energy -25 ± 3 kJ/mol
- C=C(O)CSCC(C)=O: reaction energy 12 ± 3 kJ/mol
- CC(=O)CS/C=C(/C)O: reaction energy -1 ± 3 kJ/mol


Reactions of O/C=C1/CC[SiH](CO)C1
- OC[C@@]12CC[Si@@H](CO1)C2: reaction energy -13 ± 3 kJ/mol
- O=C[C@@H]1CC[Si@H](CO)C1: reaction energy -36 ± 3 kJ/mol
- C=[Si]1CC/C(=C/O)C1.O: reaction energy 106 ± 3 kJ/mol
- C=C(C=O)CC[SiH2]CO: reaction energy 57 ± 3 kJ/mol


Reactions of C/C=C/C#CS.C=NN1C=C1
- C=NN1[C@@H]2[C@@H](C)C=C=C(S)[C@@H]21: reaction energy -233 ± 3 kJ/mol
- C/C=C/C#C[S-].C=N[N+]1=CC1: reaction energy 25 ± 9 kJ/mol


Reactions of C[C@@H]1CCC=C2OCS[C@H]21
- CC1C=C(OC=S)CCC1: reaction energy 28 ± 3 kJ/mol
- C=[O+]C1=CCC[C@@H](C)[C@@H]1[S-]: reaction energy 303 ± 9 kJ/mol